Isomers, calculated energies in kJ/mol (gas phase, electronic energies; best shapes found)

NOC(=O)/C=N/Br < NOC(=O)/C=N\Br < NOC1(Br)C=NO1 < NOC1=CN(Br)O1
0, 11 ± 2, 191 ± 2, 311 ± 2

C=[N+]1C(=O)C(Cl)=C1[S-] < O=C=C(Cl)C1=NCS1 < O=C1C(Cl)=C2SCN12
0, 24 ± 2, 126 ± 2

N=CC#CC#[N+][O-] < O=NC=C=C1C=N1 < O=NC#CC1=CN1
0, 172 ± 9, 304 ± 9

C/C(=C\CO)C(C)C(=O)O < C[C@@H](C(=O)CO)[C@H](C)C=O < CC1=C(CO)O[C@H](O)[C@H]1C < CC/C(C)=C(/CO)OC=O < C/C(=C(/O)CO)C(C)C=O
0, 30 ± 2, 44 ± 2, 46 ± 2, 80 ± 2

Cc1cc(=N)[nH]s1 < CC#C/C(N)=N\S < CC#CC(=N)NS < C=C=C=C(N)NS < C=C=C=C(N)[NH2+][S-]
0, 134 ± 2, 151 ± 2, 220 ± 2, 282 ± 2

C=C(C)C(=O)OCC(F)Cl < C=C(C)[C@]1(Cl)OC[C@H](F)O1 < C[C@@]12C[C@@H](F)CO[C@]1(Cl)O2 < C/C(CF)=C(\Cl)OCC=O
0, 35 ± 3, 70 ± 3, 116 ± 3

CC[C@]1(C)CC=N[C@@H](S)C1=O < CC[C@]1(C)CC=N[C@]1(S)C=O < CC[C@]1(C)CC=[NH+][C@@H]([S-])C1=O
0, 20 ± 3, 85 ± 3

CC1=CC(C(C)C)CC1 < CC[C@]1(C)C=C[C@H](C)C1 < C=C(C)/C(C)=C/C(C)C < CCC(C)=C=CC(C)C
0, 9 ± 2, 58 ± 2, 113 ± 2

CC(=O)/C(C)=C\C(S)=C/C=S < CC1=C[C@@](S)(C=C=S)O[C@@H]1C < CC1=C(C)[C@H]2[C@@H](C=S)[C@@]2(S)O1 < C/C(O)=C(\C)[C@@H]1C(=S)[C@@H]1C=S
0, 34 ± 3, 42 ± 3, 114 ± 3

CCC/N=C/CC(C)=O < C=C(C)O/C=N/CCC < C=C1CC(NCCC)O1
0, 56 ± 3, 104 ± 3